[1,5] hydrogen shift, calculated barrier (electronic energies, gas phase; closed-shell steps only; machine-learned potential, ±0.6 kcal/mol)

barrier in kcal/mol
C/N=C1\NC(C)=C1F → C=NC1=C(F)C(C)N1: 82.8
OCC(F)C(=S)/C=C1\CS1 → OCC(F)/C(S)=C/C1=CS1: 42.3
CCN(C)B(C)C#CS → C/C=[N+](/C)[B-](C)=C=CS: 61.8
C=CC(F)=C=C=S → C=C=C(F)C#CS: 70.8
CC1=C=CCC(C)(C)/C1=N/N → CC1=C(N=N)C(C)(C)CC=C1: 70.4
C=C(C)/N=C(/C=C\N)CC → C/C=C(\C=C/N)N=C(C)C: 40.6
COC/[O+]=C(\C)B(O)O → C=[O+]COC(C)B(O)O: 28.2